Loss of ethane: 9 computed examples (gas phase, electronic energies; products apart; closed-shell steps only)

reaction energy, barrier in kcal/mol
C=C(C)C(O)(CC)/N=C/C → C=C(C)C(=O)/N=C/C.CC: 4.7 ± 0.7, 82.0 ± 0.7
CC[C@@]1(C)CC(=O)C[C@H]1C → CC.CC1=CC(=O)CC1C: 14.1 ± 0.4, 96.0 ± 0.4
CCC(C)(S)NN → CC.CC(=S)NN: 1.5 ± 0.5, 76.9 ± 0.5
C=N[C@@H](NC)O[C@@](C)(N)CC → C=NC(NC)OC(=C)N.CC: 22.4 ± 0.8, 96.6 ± 0.8
CCC(C)(O)C(C)(O)O → CC.CC(=O)C(C)(O)O: 13.2 ± 0.4, 88.0 ± 0.4
CC[C@@H]1C=C(C)[C@@H](N)O1 → CC.Cc1ccoc1N: 9.8 ± 0.6, 74.4 ± 0.6
CCBO → B=O.CC: 10.6 ± 0.3, 63.1 ± 0.3
CC[C@@H](P)[C@H]1CS[Si@H](O)C1 → CC.O[Si@@H]1C[C@@H](C=P)CS1: 20.1 ± 0.7, 86.6 ± 2.1
CC[C@@H](O)[C@H](CSN)NC → CC.CNC(C=O)CSN: 15.8 ± 0.7, 92.8 ± 0.7